[1,3] hydrogen shift, calculated (gas phase, no zero-point energy; closed-shell steps only)

(barrier, reaction energy; kcal/mol)
- CC(C=O)C1CCC1 → C/C(=C/O)C1CCC1: 72.5 ± 0.4, 7.0 ± 0.3
- CC(=S)C(C)(O)Br → C=C(S)C(C)(O)Br: 64.3 ± 0.5, 7.5 ± 0.5
- O=CC(CCCl)C(F)(F)F → O/C=C(/CCCl)C(F)(F)F: 71.4 ± 0.7, 7.0 ± 0.7
- Nc1ccc(CC(=O)OO)cc1 → N=C1C=CC(CC(=O)OO)=CC1: 81.8 ± 0.8, 27.6 ± 0.8
- NCCCC=O → NCC/C=C/O: 71.2 ± 0.4, 9.3 ± 0.4
- C=C(O)S/C(=C\C)CC → C/C=C(/CC)SC(C)=O: 52.6 ± 0.6, -18.1 ± 0.6
- CC(C=O)c1ccc(C(F)(F)F)cc1 → C/C(C=O)=C1\C=CC(C(F)(F)F)=CC1: 95.4 ± 2.2, 25.3 ± 1.0
- NC(=O)C(C=O)Cc1cccs1 → N/C(O)=C(\C=O)Cc1cccs1: 57.9 ± 0.9, 7.0 ± 0.8
- N#CCCC(C=O)C1CCC1 → N#CCC/C(=C\O)C1CCC1: 73.5 ± 0.8, 7.0 ± 0.8
- CC(C=O)C(N)=O → C/C(C=O)=C(/N)O: 57.6 ± 0.5, 8.5 ± 0.5
- OC#CC/C=C/O → O=CCCC#CO: 62.0 ± 0.3, -8.9 ± 0.3
- C#CCCC(C=O)C=O → C#CCC/C(C=O)=C/O: 62.9 ± 0.5, -5.3 ± 0.4
- O=CC(CBr)C1CCC1 → O/C=C(/CBr)C1CCC1: 71.7 ± 0.6, 5.1 ± 0.6
- NC(=O)CC(F)C=O → N/C(O)=C\C(F)C=O: 63.4 ± 0.6, 21.3 ± 0.6
- O=CC(CS)c1ccc(F)cc1 → O/C=C(\CS)c1ccc(F)cc1: 72.3 ± 0.8, 4.1 ± 0.8
- CC(C=O)C=O → C/C(C=O)=C/O: 58.9 ± 0.3, -5.5 ± 0.3
- CC(=O)CC(C=O)C[Si](C)(C)C → CC(=O)C/C(=C\O)C[Si](C)(C)C: 73.0 ± 0.9, 6.2 ± 0.8
- CCC(C=O)CC(=O)O → CCC(C=O)C=C(O)O: 74.8 ± 0.4, 22.4 ± 0.4
- N=C1NCCC1N=O → NC1=NCCC1N=O: 52.0 ± 0.6, -2.4 ± 0.6
- O=CC(CCCl)C(F)(F)F → O/C=C(\CCCl)C(F)(F)F: 69.9 ± 0.7, 4.5 ± 0.7
- C[BH2-]/[NH+]=C/CC(=O)O → CBNCCC(=O)O: 26.4 ± 0.6, -36.4 ± 0.6
- SC1=NCCS1 → S=C1NCCS1: 30.6 ± 0.4, -9.3 ± 0.4
- C=C(C=O)C(=O)C(C)C → C=C(C=O)C(O)=C(C)C: 75.8 ± 0.4, 10.3 ± 0.4
- C=C(S)/N=C/C=C/N → C=C(S)/N=C/CC=N: 66.8 ± 0.6, 6.8 ± 0.6
- CS(=O)(=O)CC(=O)OO → CS(=O)(=O)/C=C(\O)OO: 71.2 ± 0.6, 16.4 ± 0.6